Computed reactions and their energies (gas phase, no zero-point energy; relative to separate molecules; from a machine-learned potential, ±0.8 kcal/mol)

C/C(Cl)=C(\C)Cl.C=C1PC1=N

| product | reaction energy (kcal/mol) | kind |
|---|---|---|
| C[C@]1(Cl)CC(=C=N)P[C@@]1(C)Cl | -55.2 |  |
| C=C(Cl)[C@](C)(Cl)[C@]1(N)PC1=C | -24.4 | addition |
| C=C1P[C@@H]1N[C@](C)(Cl)C(=C)Cl | -22.2 | addition |